Calculated reactions, lowest barriers found (gas phase, electronic energies; reactants and products apart; closed-shell steps only)

product, barrier, reaction energy (kcal/mol)

Start: NC(N/C=C\O)SS
N/C=N\C=C/O.SS	24.1 ± 0.7	8.4 ± 0.6
N/C=N/C=C\O.SS	47.6 ± 0.6	6.9 ± 0.6
N=CCO.N=CSS	51.1 ± 0.6	13.5 ± 0.6
NC(N/C=C\O)[SH]=S	54.0 ± 0.6	14.2 ± 0.6  ([1,2] hydrogen shift)


Start: CC(Cl)CSS.C[C@H]1C[Si@H]1Cl
CCC[Si@@H](Cl)[C@](C)(Cl)CSS	57.2 ± 0.8	-41.1 ± 0.8


Start: OC(=S)C1C=C1
O=C(S)C1C=C1	28.9 ± 0.4	-1.9 ± 0.4  ([1,3] hydrogen shift)
C=CC1SC1=O	37.2 ± 0.4	-24.2 ± 0.4
Oc1cccs1	46.6 ± 2.0	-48.6 ± 0.4  ([1,3] shift of a group)
O[C@]12S[C@@H]3[C@H]1[C@@H]32	51.3 ± 0.4	28.8 ± 0.4
OC(S)=C1C=C1	73.4 ± 0.4	24.5 ± 0.4  ([1,3] hydrogen shift)


Start: C=C1COC1(C)N(C)C
C=NC.CC1=C(C)OC1	64.8 ± 0.7	19.4 ± 0.6
C=C(CC)C(=O)N(C)C	65.0 ± 2.1	-35.7 ± 0.6
C=C(C[O-])C(=C)[NH+](C)C	69.5 ± 0.7	44.0 ± 0.6
C/C(C=O)=C(\C)N(C)C	73.3 ± 0.7	-19.2 ± 0.7
C=C(COC)/C(C)=N/C	90.7 ± 0.6	-8.4 ± 0.6


Start: CCCC(C)(C)C(C)F
C=CC(C)(C)CCC.F	60.0 ± 0.6	16.1 ± 0.6  (loss of hydrogen fluoride)
CCC=C(C)C.CCF	114.8 ± 0.6	24.3 ± 0.6


Start: CN1C=CC(CCl)O1
C/N=C\CC(=O)CCl	48.0 ± 2.1	-32.7 ± 0.6
C=C1C=CN(C)O1.Cl	63.7 ± 0.6	9.0 ± 0.6  (loss of hydrogen chloride)
C[NH+]1C=C[C-](CCl)O1	65.9 ± 0.6	50.5 ± 0.6  (hydrogen shift)


Start: C[C@H]1SN[C@H](C=O)C1=O
CC(=C=O)SN/C=C\O	59.4 ± 0.6	24.5 ± 0.6
CC1SN/C(=C/O)C1=O	66.0 ± 0.7	-1.8 ± 0.6  ([1,3] hydrogen shift)
CC1SNC(C=O)=C1O	66.6 ± 0.6	1.2 ± 0.6  ([1,3] hydrogen shift)
CC1=C(O)C(C=O)NS1	79.0 ± 0.6	10.4 ± 0.6  ([1,3] hydrogen shift)
C[C@H]1SN2[C@H](C=O)[C@@]12O	84.3 ± 0.6	33.9 ± 0.6


Start: C/C=C(\C)CC=C=CCC
C#CCC/C(C)=C/C.C=C	60.3 ± 0.4	28.4 ± 0.4  (loss of ethylene)
C/C=C(\C)C1C=C1CCC	75.4 ± 2.0	17.3 ± 0.4


Start: COC1CC(C)=C(F)O1
COC/C=C(/C)C(=O)F	49.5 ± 0.7	-7.8 ± 0.6
CC(C)(CC=O)C(=O)F	64.7 ± 0.6	-28.8 ± 0.6
CO.Cc1ccoc1F	68.2 ± 0.6	11.7 ± 0.6  (loss of methanol)
CO/C(F)=C(/C)CC=O	89.5 ± 0.7	5.6 ± 0.6


Start: C#CC(O)(O)S
C#CC(=O)O.S	35.6 ± 0.4	-6.5 ± 0.4  (loss of hydrogen sulfide)
C#CC(O)=S.O	37.2 ± 0.4	0.1 ± 0.4  (loss of water)
C#CC(=O)S.O	43.3 ± 0.4	-1.0 ± 0.4  (loss of water)
C=C(S)C(=O)O	47.0 ± 0.4	-47.4 ± 0.4
OC(O)=C=CS	49.7 ± 0.4	-4.3 ± 0.4  ([1,3] shift of a group)
OC=C=C(O)S	65.9 ± 0.4	-1.4 ± 0.4  ([1,3] shift of a group)
C#C.OC(O)=S	66.0 ± 0.4	-2.3 ± 0.4  (loss of acetylene)


Start: C=CC(=N)OCCC=C(C)C
CC1C(=N)OCC=CC1(C)C	61.8 ± 0.8	-13.1 ± 0.8
C=C=C(N)OCCC=C(C)C	71.4 ± 0.8	27.5 ± 0.8  ([1,3] hydrogen shift)


Start: COC(S)C#N.ClCOC1CC1
C.Cl[C]OC1CC1.N#CC(O)S	93.0 ± 0.9	44.8 ± 0.8  (loss of methane)